[1,2] hydrogen shift, calculated (gas phase, no zero-point energy; closed-shell steps only; from a machine-learned potential)

reaction energy, barrier in eV
C=C=C1C[BH-](O)C1=[NH2+]>>C=C=C1CB(O)C1N  -0.99 ± 0.02  0.10 ± 0.02
C=CC[CH-]C#N>>[CH2-]/C=C\CC#N  +0.08 ± 0.02  1.98 ± 0.02
C1=CNCC1>>[C]1CCCN1  +1.15 ± 0.02  2.69 ± 0.02
N#C[CH-]C1CC1>>N#CC[C-]1CC1  +0.96 ± 0.02  2.76 ± 0.02
C[CH-]C#N>>[CH2-]CC#N  +0.95 ± 0.01  2.60 ± 0.01
C=CC[CH-]C#N>>[CH2-]/C=C/CC#N  +0.26 ± 0.02  2.19 ± 0.02
CC(=O)C[CH-]C#N>>C/C([O-])=C\CC#N  -0.21 ± 0.02  1.98 ± 0.02
COC[CH-]C#N>>CO[CH-]CC#N  +1.33 ± 0.02  2.82 ± 0.02
NCN1C=CCC1>>NCN1[C]CCC1  +1.07 ± 0.02  2.70 ± 0.02
C=CC([O-])C=C>>C=C[C-](O)C=C  -0.22 ± 0.01  1.71 ± 0.01